Lowest calculated barriers found (electronic energies, gas phase; reactants and products apart)

From C=C(C)N[SiH3].CNC=C=NN

| product | barrier (kJ/mol) | reaction energy (kJ/mol) | kind |
|---|---|---|---|
| CN[C@H]1/C(=N/N)C[C@]1(C)N[SiH3] | 72 ± 3 | -125 ± 3 | [2+2] cycloaddition |
| C[NH+]1C=C([N-]N)CC1(C)N[SiH3] | 83 ± 4 | -38 ± 3 | [3+2] cycloaddition |
| C/N=C/C=N\N.C=C(C)N[SiH3] | 119 ± 3 | -101 ± 3 |  |
| C[NH2+]/C=C(/C/C(C)=N/[SiH3])[N-]N | 172 ± 3 | -9 ± 3 | addition |

* * *

From CS/C=C(\ON)C(C)C#CO

| product | barrier (kJ/mol) | reaction energy (kJ/mol) | kind |
|---|---|---|---|
| CS/C=C(\ON)C(C)C=C=O | 94 ± 3 | -125 ± 3 |  |
| C/[S+]=C/[C@H](O[NH-])[C@H](C)C#CO | 291 ± 9 | 174 ± 9 | [1,3] hydrogen shift |
| CSC[C@]1([C@H](C)C#CO)NO1 | 320 ± 3 | -6 ± 3 |  |

* * *

From C=NN(O)C(N)(O)C(=C)O

| product | barrier (kJ/mol) | reaction energy (kJ/mol) | kind |
|---|---|---|---|
| C=NN(O)C(=O)C(=C)O.N | 144 ± 3 | 30 ± 3 | loss of ammonia |
| C=N[NH+]([O-])C(N)(O)C(=C)O | 207 ± 3 | 43 ± 3 | [1,2] hydrogen shift |
| C=NN(O)C(=N)C(=C)O.O | 252 ± 3 | 47 ± 3 | loss of water |

* * *

From C=C(P)/C(C)=C/C(O)F

| product | barrier (kJ/mol) | reaction energy (kJ/mol) | kind |
|---|---|---|---|
| C=C(P)/C(C)=C/C=O.F | 163 ± 3 | 31 ± 3 | loss of hydrogen fluoride |
| C=C(P)C(=C)/C=C/O.F | 217 ± 3 | 64 ± 3 | loss of hydrogen fluoride |
| C=C1P[C@]1(C)C[C@@H](O)F | 238 ± 9 | 17 ± 3 |  |
| C=C(P)C(=C)/C=C/F.O | 294 ± 3 | 83 ± 3 | loss of water |
| C=C(C)C(=C)P.O=CF | 296 ± 9 | 24 ± 3 |  |
| C/C(P)=C(C)\C=C(\O)F | 299 ± 3 | -2 ± 3 | [1,5] hydrogen shift |
| C=C(P)[C@H](C)[C@@H]1O[C@H]1F | 310 ± 3 | 67 ± 3 |  |